Calculated relative energies of isomers, kcal/mol (gas phase, electronic energies; best shapes found)

O=NOc1cc(=O)[nH]c(=O)[nH]1  0.0
O=c1cc([N+](=O)[O-])[nH]c(=O)[nH]1  5.0 ± 0.8
O=c1cc([N+](=O)O)nc([O-])[nH]1  57.9 ± 2.1

---

CNC(=O)CN[N+](=O)[O-]  0.0
CNC(=O)C/N=[N+](\[O-])O  8.7 ± 0.6
CNC(=O)CO[N+](=N)[O-]  15.6 ± 0.6

---

CN(C)/C(C=O)=N\O  0.0
C[N+](C)=C/C([O-])=N\O  20.1 ± 0.7
CN(C)C1C(=O)N1O  30.1 ± 0.6

---

CC1(C)CCC[SiH]1Br  0.0
C[C@H]1[C@@H](Br)CC[Si@@H]1C  24.2 ± 0.6
C[Si@H]1CCC[C@]1(C)Br  27.6 ± 0.6
C=[SiH]C(C)(Br)CCC  68.7 ± 0.6